Computed reactions, easiest found (gas phase, no zero-point energy; relative to separate molecules; products apart, ions in contact; closed-shell steps only; machine-learned potential)

{"reactant": "C1=C2ONCC12.CC#CSCS", "reactions_kj_mol": [{"product": "C=C=C(SCS)[C@H]1[C@@H]2CNO[C@@H]21", "barrier": 79, "reaction_energy": -289, "error": 4, "type": "addition"}]}

{"reactant": "CC(S)(CNN)NCl", "reactions_kj_mol": [{"product": "CC1(CNN)[NH2+]S1.[Cl-]", "barrier": 120, "reaction_energy": 13, "error": 2, "type": "loss of chloride"}, {"product": "CC1(CNN)NS1.Cl", "barrier": 146, "reaction_energy": 13, "error": 2, "type": "loss of hydrogen chloride"}, {"product": "CC(=S)CNN.NCl", "barrier": 166, "reaction_energy": 81, "error": 2}, {"product": "CNC(S)(Cl)CNN", "barrier": 244, "reaction_energy": -73, "error": 2}, {"product": "C=C(S)CNN.NCl", "barrier": 275, "reaction_energy": 94, "error": 2}, {"product": "CC(S)(C=N)NCl.N", "barrier": 287, "reaction_energy": -45, "error": 2, "type": "loss of ammonia"}]}

{"reactant": "C/C(F)=C(/F)C1CN1", "reactions_kj_mol": [{"product": "C=[NH+][CH-]/C(F)=C(\\C)F", "barrier": 173, "reaction_energy": 65, "error": 3, "type": "ring opening"}, {"product": "C=C(F)/C(F)=C\\CN", "barrier": 203, "reaction_energy": -44, "error": 9}, {"product": "CC(F)/C(F)=C\\C=N", "barrier": 225, "reaction_energy": -81, "error": 9}, {"product": "C=C=C(F)C1CN1.F", "barrier": 328, "reaction_energy": 116, "error": 2, "type": "loss of hydrogen fluoride"}, {"product": "CC(F)=C=C1CN1.F", "barrier": 368, "reaction_energy": 140, "error": 2, "type": "loss of hydrogen fluoride"}]}

{"reactant": "CC12CC1=CN2", "reactions_kj_mol": [{"product": "C#CCC(C)=N", "barrier": 54, "reaction_energy": -245, "error": 2}, {"product": "C=C1[C@H]2N[C@@]12C", "barrier": 143, "reaction_energy": -99, "error": 2, "type": "[1,3] shift of a group"}, {"product": "C=C1CN=C1C", "barrier": 214, "reaction_energy": -264, "error": 2}]}

{"reactant": "C#CC(N)O/C(Cl)=C\\N", "reactions_kj_mol": [{"product": "NC=C=CC(N)C(=O)Cl", "barrier": 79, "reaction_energy": -109, "error": 3, "type": "[3,3] sigmatropic shift"}, {"product": "C#CC=N.NCC(=O)Cl", "barrier": 105, "reaction_energy": -14, "error": 3}, {"product": "C#CC=[NH2+].N/C=C(\\[O-])Cl", "barrier": 119, "reaction_energy": 94, "error": 9, "type": "dissociation"}]}

{"reactant": "OC1(Br)CO1.SC=C=C1CC1", "reactions_kj_mol": [{"product": "S/C=C(/OC1(Br)CO1)C1CC1", "barrier": 185, "reaction_energy": -157, "error": 3, "type": "addition"}]}

{"reactant": "CC([SiH3])(CC#N)NN", "reactions_kj_mol": [{"product": "CC(=N)CC#N.N[SiH3]", "barrier": 180, "reaction_energy": -117, "error": 2}, {"product": "C=C([SiH3])NN.C=C=N", "barrier": 252, "reaction_energy": 185, "error": 2}, {"product": "CC1([SiH3])CC(=N)NN1", "barrier": 278, "reaction_energy": -20, "error": 2}, {"product": "C=C=N.CC(=[SiH2])NN", "barrier": 314, "reaction_energy": 254, "error": 2}, {"product": "CC1([SiH3])CC(=N)N1N", "barrier": 358, "reaction_energy": 32, "error": 2}]}

{"reactant": "CP(C#N)C#CF", "reactions_kj_mol": [{"product": "CP=C=C(F)C#N", "barrier": 270, "reaction_energy": -34, "error": 2, "type": "[1,3] shift of a group"}, {"product": "C=P(=C=CF)C#N", "barrier": 293, "reaction_energy": 121, "error": 9, "type": "[1,4] hydrogen shift"}, {"product": "[C-]#[N+]C(F)=C=PC", "barrier": 294, "reaction_energy": 55, "error": 2, "type": "[2,3] sigmatropic shift"}, {"product": "CC(F)=C=PC#N", "barrier": 300, "reaction_energy": -64, "error": 9, "type": "[1,3] shift of a group"}, {"product": "C#CF.C=PC#N", "barrier": 400, "reaction_energy": 139, "error": 2}]}